Loss of fluoromethane, calculated (gas phase, electronic energies; products apart; closed-shell steps only; machine-learned potential, ±0.6 kcal/mol)

(barrier, reaction energy; kcal/mol)
CC(F)C(C)(C)C | CC=C(C)C.CF | 106.5 | 28.9
CSC(F)CC(C)=O | CC(=O)CC=S.CF | 84.5 | 26.2
CC(C)C(C)F | C/C=C/C.CF | 108.3 | 29.4
CC#CCC(F)SC | CC#CCC=S.CF | 85.4 | 26.1
CN1C(=O)NCC1F | CF.O=C1N=CCN1 | 95.1 | 30.5
CSC(F)C[Si](C)(C)C | CF.C[Si](C)(C)CC=S | 86.2 | 22.8